Calculated reaction path (gas phase, no zero-point energy; machine-learned potential, ±3 kJ/mol)

C=CC(N)SC(C)=C=O → CC(=S)C(=O)C/C=C\N ([3,3] sigmatropic shift)

Start (Å)
C 0.18 -1.71 1.80
C -0.23 -0.45 1.90
C 0.47 0.73 1.31
N 1.71 0.37 0.68
S -0.74 1.65 0.23
C -0.94 0.53 -1.11
C -0.18 0.64 -2.40
C -1.90 -0.36 -0.91
O -2.74 -1.13 -0.72
H -0.40 -2.51 2.22
H 1.12 -1.97 1.33
H -1.17 -0.22 2.40
H 0.67 1.47 2.09
H 2.16 1.19 0.29
H 1.54 -0.27 -0.08
H -0.34 1.61 -2.86
H -0.50 -0.13 -3.11
H 0.89 0.51 -2.24

Saddle point (Å), 94 kJ/mol above the start
C -0.27 -1.33 0.93
C -0.19 -0.24 1.78
C 0.65 0.85 1.58
N 1.86 0.76 0.90
S -1.01 1.72 -0.01
C -1.02 0.39 -1.03
C -0.04 0.12 -2.15
C -1.72 -0.68 -0.49
O -2.69 -1.32 -0.38
H -0.89 -2.17 1.20
H 0.56 -1.57 0.27
H -0.97 -0.11 2.52
H 0.59 1.69 2.25
H 2.21 1.64 0.56
H 1.91 0.04 0.20
H 0.18 1.07 -2.64
H -0.46 -0.57 -2.88
H 0.90 -0.30 -1.79

Product (Å), -31 kJ/mol from the start
C -0.07 -1.03 0.68
C -0.21 -0.26 1.96
C 0.58 0.75 2.34
N 1.68 1.24 1.64
S -0.47 1.88 -1.20
C -0.65 0.29 -1.47
C -0.43 -0.41 -2.77
C -1.10 -0.63 -0.36
O -2.24 -1.05 -0.37
H -0.25 -2.09 0.87
H 0.93 -0.92 0.27
H -1.01 -0.55 2.63
H 0.41 1.20 3.31
H 1.95 2.16 1.91
H 1.57 1.20 0.64
H -0.14 0.29 -3.56
H -1.32 -0.96 -3.05
H 0.37 -1.14 -2.65

Changing bonds at start, saddle and product (Å; atoms numbered as listed): C3–S5 1.87, 2.46, 3.86; C1–C8 3.68, 2.13, 1.52